[1,3] hydrogen shift, calculated (gas phase, no zero-point energy; closed-shell steps only)

barrier, reaction energy in kcal/mol
- COC1OCC(=O)O1 → COC1OC=C(O)O1: 86.1 ± 0.3, +29.1 ± 0.3
- C/C(=C(\N)S)N(C)N(C)C → C/C(=C(\[NH3+])[S-])N(C)N(C)C: 35.5 ± 0.7, +19.4 ± 0.8
- O=CC1CCCO1 → O/C=C1\CCCO1: 73.2 ± 0.3, +7.5 ± 0.3
- C/C(F)=C1\CC(=S)SC1O → C/C(F)=C1\C=C(S)SC1O: 59.0 ± 0.7, +4.8 ± 0.7
- O=C=CC(=O)N1CC1 → O=C=C=C(O)N1CC1: 57.5 ± 0.6, +25.3 ± 0.6
- C=C/N=N/C(Cl)(Cl)OC → C=C=NNC(Cl)(Cl)OC: 72.0 ± 0.6, +7.5 ± 0.6
- C#CN1C=C(O)CC1C → C#CN1CC(=O)CC1C: 66.5 ± 0.6, -12.9 ± 0.6
- CNCCC=O → CNC/C=C/O: 72.6 ± 0.4, +9.2 ± 0.4
- CN/C(N)=C(\C)OS → C/N=C(\N)C(C)OS: 52.7 ± 0.6, -12.3 ± 0.6
- COC(S)C(C)=C=O → CO[C@H]([S-])[C@H](C)C#[O+]: 43.0 ± 0.6, +33.8 ± 2.1